Substituent effects on [R]CC(=O)O with phosphine (addition), computed (gas phase, no zero-point energy; relative to separate molecules; closed-shell steps only; lowest routes found; machine-learned potential, ±0.5 kcal/mol)

R = propargyl: C#CCCC(=O)O.P → C#CCCC(O)OP

| R | barrier (kcal/mol) | reaction energy (kcal/mol) |
|---|---|---|
| mercapto | 65.6 | -3.3 |
| fluoro | 66.5 | -5.0 |
| cyclopropyl | 67.3 | -1.2 |
| fluoromethyl | 67.5 | 0.9 |
| methyl | 67.6 | -1.0 |
| vinyl | 67.6 | -1.7 |
| methoxy | 67.7 | -4.2 |
| ethyl | 68.3 | -0.5 |
| trimethylsilyl | 68.5 | 2.5 |
| propargyl | 69.7 | -0.1 |
| hydroxy | 69.7 | -1.3 |
| methylthio | 70.1 | -0.4 |
| dimethylphosphino | 70.6 | -0.3 |
| H | 71.7 | -1.1 |
| methylsulfonyl | 72.7 | -3.5 |
| methoxymethyl | 73.5 | -0.5 |